Easiest reactions found, calculated (electronic energies, gas phase; products apart; closed-shell steps only; from a machine-learned potential)

reaction, barrier, reaction energy (kcal/mol)
C=C(CS)OC>>COC1(C)CS1  43.2 ± 0.4  -1.9 ± 0.4
C=C(CS)OC>>C=C1CS1.CO  70.3 ± 0.4  26.6 ± 0.4
C=C(CS)OC>>C=C=CS.CO  79.1 ± 0.4  34.3 ± 0.4
C=C(CS)OC>>C#CCS.CO  82.3 ± 0.4  36.5 ± 0.4
NC(=O)c1ccnc(-c2cccs2)n1>>N=C(O)c1ccnc(-c2cccs2)n1  49.1 ± 1.0  13.4 ± 1.0
NC(=O)c1ccnc(-c2cccs2)n1>>N=C=O.c1cnc(-c2cccs2)nc1  103.3 ± 1.0  21.8 ± 1.0
COc1ccncn1>>C=O.[c-]1ccnc[nH+]1  94.8 ± 0.6  65.9 ± 0.6
COc1ccncn1>>COC1=C=CNC=N1  118.7 ± 0.6  55.8 ± 0.6
COc1ccncn1>>C1=CC=NCN=1.C=O  123.3 ± 0.6  96.4 ± 0.6
COc1ccncn1>>COC1=C=CN=CN1  128.0 ± 0.6  54.8 ± 0.6